Isomers, calculated energies in kcal/mol (gas phase, no zero-point energy; best shapes found; ±0.5 kcal/mol)

isomer,energy
C=C(C)C(CCl)CC=O,0.0
C=C(C)[C@@H](C)[C@@H](Cl)C=O,1.0
C=C(C)[C@H]1C[C@@H](O)[C@@H]1Cl,7.5
C[C@H]1CO[C@@H]2C[C@H]1[C@H]2Cl,8.3

---

isomer,energy
C[C@]12P[C@@]1(Cl)CCCC2=O,0.0
CC1(P)C(=O)CCC=C1Cl,3.2
C[C@]12P[C@@]1(O)CCC=C2Cl,13.4
CC(=P)/C(Cl)=C\CCC=O,26.5
C[C@]1(P)[C@]2(Cl)C=CC[C@]12O,29.8

---

isomer,energy
CC1(C)CC12CCCC2,0.0
C=C/C(=C\C)CC(C)C,5.2
C=C(C)C/C(=C\C)CC,6.3
C=C/C(=C\C)C(C)(C)C,8.0
C=CC1(CC)CC1(C)C,14.7

---

isomer,energy
C=C(C=O)SC,0.0
CSC=C=CO,23.5
C#CC(O)SC,30.4
C=C1OC1SC,30.9

---

isomer,energy
CC#CC(C)(CO)C(C)=N,0.0
C=C(N)C(C)(C#CC)CO,6.8
[CH-]=C([NH3+])C(C)(C#CC)CO,74.1

---

isomer,energy
N=C(CN)OCP,0.0
N=CC(N)OCP,12.1
N[C@H]1N[C@H]1OCP,26.8
N[C]NCOCP,31.7